Retro-[4+2] cycloaddition: 12 computed examples (gas phase, electronic energies; products apart; closed-shell steps only; ±3 kJ/mol)

barrier, reaction energy in kJ/mol
NC1=CN(N)OCO1>>C=O.N/N=C/C(N)=O  19  -153
FC1=C2CCC1C=NC2>>C#N.C=C1CCC=C1F  80  -98
CC1=C=CC(N)C(=N)O1>>CC#C/C=C/N.N=C=O  118  -87
CC1(Cl)N=C(Cl)OCO1>>C/C(Cl)=N/C(=O)Cl.C=O  129  64
O=C1C=C(S)OCO1>>C=O.O=C=CC(=O)S  145  117
C[C@H]1C=C=C(F)S[C@]1(O)CBr>>C#CC(F)=S.C/C=C(\O)CBr  151  57
NC(=O)C1=NCOCO1>>C=NC(=O)C(N)=O.C=O  153  104
C[C@H]1C=C=C(F)S[C@]1(O)CBr>>C/C=C\C#CF.OC(=S)CBr  162  90
O=NC1CN=CN(O)C1>>C=CN=O.C=N/C=N/O  207  137
CC1=C[C@H](C)[C@@H](C)[C@H](C)O1>>C/C=C/C.C/C=C/C(C)=O  224  113
C=CC1(C=O)COCN=N1>>C=C/C(C=O)=N/N=C.C=O  274  74
CC1=C(C)C(=N)OCC1>>C=C(C)C(C)=C=N.C=O  306  215